Computed reactant, transition state and product (electronic energies, gas phase; from a machine-learned potential, ±0.5 kcal/mol)

C=CCOCC1=C(C)OC1 → C=CCOCC(=C)C(C)=O (ring opening)

Reactant (Å):
C 2.59 -0.42 -2.89
C 1.99 0.06 -1.80
C 0.66 -0.42 -1.31
O -0.28 0.64 -1.19
C -0.14 1.37 0.03
C -0.53 0.58 1.22
C -1.51 -0.28 1.54
C -2.71 -0.90 0.95
O -1.08 -0.60 2.83
C 0.05 0.31 2.59
H 3.56 -0.06 -3.21
H 2.13 -1.19 -3.49
H 2.48 0.84 -1.22
H 0.76 -0.93 -0.35
H 0.24 -1.12 -2.03
H -0.78 2.24 -0.10
H 0.89 1.74 0.15
H -3.59 -0.67 1.55
H -2.85 -0.53 -0.06
H -2.60 -1.99 0.93
H 0.99 -0.24 2.63
H 0.04 1.12 3.32

Transition state (Å), 27 kcal/mol above it:
C 2.61 -0.65 -2.80
C 2.02 -0.13 -1.72
C 0.68 -0.56 -1.23
O -0.25 0.51 -1.18
C -0.13 1.32 -0.03
C -0.50 0.62 1.23
C -1.48 -0.30 1.54
C -2.78 -0.64 0.92
O -1.08 -0.91 2.64
C 0.20 0.56 2.48
H 3.58 -0.32 -3.13
H 2.12 -1.42 -3.38
H 2.53 0.65 -1.16
H 0.76 -1.02 -0.24
H 0.26 -1.31 -1.91
H -0.79 2.17 -0.23
H 0.88 1.72 0.08
H -3.59 -0.27 1.56
H -2.86 -0.17 -0.06
H -2.90 -1.71 0.81
H 1.29 0.49 2.53
H -0.27 0.89 3.39

Product (Å), at -27 kcal/mol:
C 2.71 -0.36 -2.72
C 2.08 0.02 -1.62
C 0.89 -0.70 -1.07
O -0.27 0.12 -1.02
C -0.29 1.02 0.09
C -0.48 0.31 1.40
C -1.71 -0.52 1.60
C -2.90 -0.25 0.71
O -1.75 -1.37 2.47
C 0.41 0.39 2.39
H 3.58 0.17 -3.08
H 2.38 -1.21 -3.30
H 2.44 0.88 -1.06
H 1.10 -1.11 -0.08
H 0.63 -1.53 -1.73
H -1.11 1.70 -0.11
H 0.63 1.61 0.13
H -3.22 0.79 0.84
H -2.62 -0.37 -0.33
H -3.71 -0.92 0.98
H 1.31 0.99 2.29
H 0.23 -0.12 3.32

Changing bonds at start, saddle and product (Å; atoms numbered as listed): O9–C10 1.47, 1.95, 2.79